Loss of hydrogen bromide: 6 computed examples (gas phase, electronic energies; products apart; closed-shell steps only)

reaction energy, barrier in kcal/mol
C=C1CC(Br)C(=C)C1(C)C | Br.C=C1C=CC(=C)C1(C)C | 10.9 ± 0.8 | 45.1 ± 0.7
N#C[C@]1(F)O[C@H](O)C[C@@H]1Br | Br.N#C[C@@]1(F)C=C[C@@H](O)O1 | 19.1 ± 0.7 | 62.1 ± 0.7
CCO[C@](C)(Br)C[C@H](C)[SiH3] | Br.C=C(CC(C)[SiH3])OCC | 19.3 ± 0.7 | 27.9 ± 0.7
C[C@H](NS)[C@@](F)(Br)C#N | Br.C/C(NS)=C(/F)C#N | 7.9 ± 0.6 | 58.3 ± 2.1
O=CC1(Br)CCC(=S)C1 | Br.O=C=C1CCC(=S)C1 | 22.8 ± 0.6 | 67.5 ± 2.1
O[C@H](F)[C@](O)(P)Br | Br.OC(=P)C(O)F | 16.4 ± 0.5 | 36.4 ± 0.5